Isomers, calculated energies in kcal/mol (gas phase, no zero-point energy; best shapes found; ±0.6 kcal/mol)

| isomer | energy |
|---|---|
| CC1CCC=C1O[SiH2]N | 0.0 |
| C[C@@H]1CC[C@H]([SiH2]N)C1=O | 11.4 |
| CC1CCC([SiH2]N)=C1O | 17.7 |
| CCCCC(=C=O)[SiH2]N | 28.7 |
| C=CCCC(C=O)[SiH2]N | 39.0 |
| CC(=C=O)CCC[SiH2]N | 39.0 |
| CC(C=O)CC/C=[SiH]/N | 57.8 |